Reactions found by calculation (gas phase, electronic energies; products apart; machine-learned potential, ±0.6 kcal/mol)

reactant: CC[Si:1](C)(COC)[CH:2]=[NH:3]
product: CC[Si:1](C)(COC)[NH:3][CH:2]
bonds: broken Si1–C2; formed Si1–N3
barrier: 32.5 kcal/mol
reaction energy: 21.8 kcal/mol

reactant: C[CH2:1][Si:2](C)(C=N)[CH2:3][O:4]C
product: C[CH2:1][CH2:3][Si:2](C)(C=N)[O:4]C
bonds: broken C1–Si2, C3–O4; formed C1–C3, Si2–O4
barrier: 70.0 kcal/mol
reaction energy: -36.8 kcal/mol

reactant: COC[Si:2](C=N)([CH2:1]C)[CH3:3]
product: COC[Si:2](C=N)=[CH2:3].C[CH3:1]
bonds: broken C1–Si2, C3–H4; formed C1–H4
barrier: 94.2 kcal/mol
reaction energy: 53.5 kcal/mol

reactant: CO[CH2:3][Si:2](C)(C=N)[CH2:1]C
product: CO/[CH:3]=[Si:2](/C)C=N.C[CH3:1]
bonds: broken C1–Si2, C3–H4; formed C1–H4
barrier: 96.1 kcal/mol
reaction energy: 47.9 kcal/mol

reactant: CC[Si](C)([CH:1]=N)[CH2:2][O:3]C
product: CC[Si](C)([C:1](=N)[O:3]C)[CH3:2]
bonds: broken C1–H4, C2–O3; formed C1–O3, C2–H4
barrier: 109.1 kcal/mol
reaction energy: -26.0 kcal/mol